Easiest reactions found, calculated (gas phase, electronic energies; products apart; closed-shell steps only; from a machine-learned potential)

{"reactant": "CCC1=CCNC1N", "reactions_kcal_mol": [{"product": "CC/C(C=N)=C/CN", "reaction_energy": 10.1, "barrier": 52.9, "error": 0.6}, {"product": "CCC1=CCN=C1.N", "reaction_energy": 5.2, "barrier": 56.9, "error": 0.6, "type": "loss of ammonia"}, {"product": "CCc1cc[nH]c1.N", "reaction_energy": -7.9, "barrier": 61.6, "error": 0.6, "type": "loss of ammonia"}, {"product": "C=CC(CC)C(=N)N", "reaction_energy": -1.5, "barrier": 77.4, "error": 2.1}, {"product": "CC/C=C/C/N=C/N", "reaction_energy": 6.0, "barrier": 78.0, "error": 0.6}, {"product": "CC[C@]12CCN[C@H]1N2", "reaction_energy": 11.7, "barrier": 78.9, "error": 0.6}, {"product": "CC/C=C/C/N=C\\N", "reaction_energy": 7.8, "barrier": 79.0, "error": 0.6}, {"product": "CC/C(=C/N)C1CN1", "reaction_energy": 22.0, "barrier": 80.0, "error": 2.1, "type": "[1,3] shift of a group"}, {"product": "CC[C@]12CCN1[C@H]2N", "reaction_energy": 31.4, "barrier": 93.5, "error": 2.1}]}


{"reactant": "C[C@H]1CPC(O)(O)[C@@]1(C)O", "reactions_kcal_mol": [{"product": "C[C@H]1CPC(=O)[C@@]1(C)O.O", "reaction_energy": 6.8, "barrier": 44.8, "error": 0.7, "type": "loss of water"}]}


{"reactant": "N#CCC(N)=C=C=O", "reactions_kcal_mol": [{"product": "N#CCC(=N)C=C=O", "reaction_energy": -5.9, "barrier": 45.5, "error": 0.6, "type": "[1,3] hydrogen shift"}]}


{"reactant": "CCCC/C(F)=C(/C)O", "reactions_kcal_mol": [{"product": "CCCCC(F)C(C)=O", "reaction_energy": -12.7, "barrier": 60.1, "error": 0.6, "type": "[1,3] hydrogen shift"}, {"product": "C=C(F)C(C)=O.CCC", "reaction_energy": 10.3, "barrier": 69.5, "error": 0.6}, {"product": "CCCC=C=C(C)O.F", "reaction_energy": 24.1, "barrier": 75.2, "error": 0.6, "type": "loss of hydrogen fluoride"}, {"product": "C=C=C(F)CCCC.O", "reaction_energy": 30.5, "barrier": 86.7, "error": 0.6, "type": "loss of water"}]}


{"reactant": "C=C(CN)OBC", "reactions_kcal_mol": [{"product": "CBCC(=O)CN", "reaction_energy": 18.3, "barrier": 31.9, "error": 0.5, "type": "[1,3] shift of a group"}, {"product": "CBO/C(C)=C\\N", "reaction_energy": -5.2, "barrier": 73.7, "error": 0.5, "type": "[1,3] hydrogen shift"}, {"product": "CBOC1(C)CN1", "reaction_energy": 8.3, "barrier": 77.7, "error": 0.5}]}


{"reactant": "C/C=N\\[C@H](Cl)[C@H](C)CC=O", "reactions_kcal_mol": [{"product": "C=C/N=C/C(C)CC=O.Cl", "reaction_energy": 14.7, "barrier": 36.9, "error": 0.7, "type": "loss of hydrogen chloride"}]}